Lowest calculated barriers found (gas phase, electronic energies; products apart, ions in contact; from a machine-learned potential)

COC(S)C(C)=C=O

| product | reaction energy (kcal/mol) | barrier (kcal/mol) | kind |
|---|---|---|---|
| COC(=O)/C(C)=C/S | -28.8 ± 0.6 | 33.0 ± 0.6 | [1,3] shift of a group |
| CC(=C=O)C=S.CO | 6.8 ± 0.6 | 37.5 ± 0.6 | loss of methanol |
| CO[C@@H]([S-])[C@@H](C)C#[O+] | 33.8 ± 2.1 | 43.0 ± 0.6 | [1,3] hydrogen shift |
| CO[C@@H]([S-])[C@H](C)C#[O+] | 33.0 ± 0.6 | 45.1 ± 0.6 | [1,3] hydrogen shift |
| CC#CO.COC=S | 39.0 ± 0.6 | 53.2 ± 0.6 |  |
| CC1=C(O)COC1S | -14.9 ± 0.6 | 76.0 ± 0.6 |  |

C=C=N/C(=C(/C)F)N(C)C

| product | reaction energy (kcal/mol) | barrier (kcal/mol) | kind |
|---|---|---|---|
| CN(C)C1=N[C]CC1(C)F | 13.3 ± 0.7 | 48.7 ± 0.7 | ring closure (ring of 5) |
| C=C1CN(C)/C(=C(\C)F)N1 | -25.3 ± 0.7 | 87.0 ± 2.1 |  |

CN(C)COC(O)Br

| product | reaction energy (kcal/mol) | barrier (kcal/mol) | kind |
|---|---|---|---|
| C=[N+](C)C.O=CO.[Br-] | 0.5 ± 0.6 | 10.3 ± 0.6 |  |
| Br.CN(C)COC=O | -2.1 ± 0.6 | 25.2 ± 0.6 | loss of hydrogen bromide |
| C[NH+](C)[CH-]OC(O)Br | 49.1 ± 0.6 | 81.7 ± 0.6 | [1,2] hydrogen shift |
| CN(C)COC(=O)Br.[H][H] | 11.3 ± 0.6 | 86.9 ± 0.6 | loss of hydrogen |